Calculated reactions and barriers (gas phase, electronic energies; products apart; ±0.03 eV)

CN[C:1]#C[O:2][CH:3](N=[NH:4])SC>>CN[C:1](=C=[O:2])[NH:4]/N=[CH:3]\SC
broken O2–C3; formed C1–N4
barrier 0.76 eV; reaction energy -1.83 eV

CNC#C[O:1][CH:2](SC)[N:3]=[NH:4]>>CNC#C[OH:1].CS[CH:2].[N:3]#[N:4]
broken O1–C2, C2–N3, N4–H5; formed O1–H5
barrier 1.83 eV; reaction energy 0.27 eV